[1,3] hydrogen shift: 25 computed examples (electronic energies, gas phase; closed-shell steps only)

barrier, reaction energy in kJ/mol
NN1CCCC1S | N[NH+]1CCCC1[S-] | 122 ± 2 | 69 ± 2
C[C@@](F)(C1=NC1)[C@H](N)S | C[C@@](F)(C1=NC1)[C@H]([NH3+])[S-] | 131 ± 3 | 79 ± 3
OC1=NC(F)(Cl)C(F)=C(O)C1 | O=C1CC(O)=C(F)C(F)(Cl)N1 | 149 ± 3 | -34 ± 3
C=C(F)C(C)(Cl)C(=N)O | C=C(F)C(C)(Cl)C(N)=O | 152 ± 3 | -53 ± 3
CCC(=C=O)C(N)=S | CCC(=C=O)C(=N)S | 161 ± 2 | 54 ± 2
C=CN(C)C(=S)NO | C=C[NH+](C)/C([S-])=N/O | 171 ± 2 | 83 ± 2
CCC=C=C(NC)OCF | CC/C=C/C(=N/C)OCF | 185 ± 3 | -96 ± 3
CC/C(O)=C(/N)NSC(C)=O | CCC(O)/C(N)=N/SC(C)=O | 222 ± 3 | -45 ± 3
C[C@@H]1C2=C(C2)C[C@@H]1N=S | CC1C2=C(C2)C/C1=N\S | 222 ± 9 | -92 ± 9
CC1CC=C(N)NO1 | CC1CC=C([NH-])[NH2+]O1 | 242 ± 2 | 176 ± 2
CCCOCN=O | CCCO/C=N/O | 247 ± 2 | -90 ± 2
CC#C/C(CC)=C(/O)NC | CC#CC(CC)/C(O)=N/C | 257 ± 3 | -13 ± 3
C/C=C(/O)C1(N)OCNO1 | CCC(=O)C1(N)OCNO1 | 257 ± 3 | -54 ± 3
NC[C@@H](N)[C@@H](P)Cl | NCC([NH3+])[C-](P)Cl | 265 ± 2 | 220 ± 2
CN[SiH](C)C(C)=O | C=C(O)[SiH](C)NC | 275 ± 2 | 21 ± 2
C=CN/C(=C/Cl)CO | C/C=N/C(=C/Cl)CO | 277 ± 2 | -15 ± 2
CCN(OC)C(C)=N | C=C(N)N(CC)OC | 279 ± 2 | 38 ± 2
C/C(CF)=C(\O)[SiH2]S | CC(CF)C(=O)[SiH2]S | 285 ± 2 | -9 ± 2
CC1=CC(C)C(=O)OC1=O | Cc1cc(C)c(=O)oc1O | 289 ± 2 | 23 ± 2
C=CC(=C=CC)C#N | C=C/C=C(/C#N)C=C | 292 ± 2 | -62 ± 2
CC(=N)C1=NC(O)C1 | C=C(N)C1=NC(O)C1 | 295 ± 2 | 2 ± 2
O=C1CNOC(O)C1=O | O=C1C(O)=CNOC1O | 301 ± 3 | -21 ± 3
CC1=C=NC(=O)C(F)C1=O | CC1=C=NC(O)=C(F)C1=O | 333 ± 3 | 25 ± 3
C/N=C1\C[C@@H](Cl)[C@@H]1C | CNC1=C(C)C(Cl)C1 | 350 ± 2 | 13 ± 2
Cc1cc(O)c(C#N)[nH]1 | C=C1C=C(O)[C-](C#N)[NH2+]1 | 411 ± 3 | 237 ± 3